Calculated relative energies of isomers, kJ/mol (electronic energies, gas phase; best shapes found; ±3 kJ/mol)

C/N=C1/OCCB2SC21  0
C=NC1=C(S)BCCO1  30
C/N=C1/OCCBC1=S  72
C/N=C1/OCC[BH-]1C#[S+]  92
C/[NH+]=C1/OCC=[BH-]C1=S  101
C/N=C1/[O+]=CC[BH2-]C1=S  154
C[NH+]1[B-]23CCOC12C3=S  170
C/N=C1/[OH+]CC=[BH-]C1=S  261

---

C/C=C(CCl)/C(P)=C/N  0
CCC1(CCl)P/C1=C\N  21
C/C=C(\CCl)C(P)C=N  23